Computed reactions, easiest found (gas phase, electronic energies; products apart, ions in contact; closed-shell steps only; machine-learned potential)

# C#C[C@@H](O)[C@H](O)S

| product | barrier (kJ/mol) | reaction energy (kJ/mol) | kind |
|---|---|---|---|
| C#CC(O)C=S.O | 172 ± 2 | 64 ± 2 | loss of water |
| C#CC(O)C=O.S | 218 ± 2 | 60 ± 2 | loss of hydrogen sulfide |
| C#CCO.OC=S | 371 ± 2 | 59 ± 2 |  |

# CC(C)C(O)SC=N

| product | barrier (kJ/mol) | reaction energy (kJ/mol) | kind |
|---|---|---|---|
| CC(C)C=O.NC=S | 161 ± 2 | 32 ± 2 |  |
| CC(C)=CO.NC=S | 229 ± 2 | 62 ± 2 |  |
| CC(C)C=O.N=CS | 232 ± 2 | 79 ± 2 |  |
| CC(C)=CSC=N.O | 322 ± 2 | 60 ± 2 | loss of water |

# [OH2+]CCCl

| product | barrier (kJ/mol) | reaction energy (kJ/mol) | kind |
|---|---|---|---|
| C1C[Cl+]1.O | 74 ± 1 | 67 ± 1 | loss of water |
| CC([OH2+])Cl | 142 ± 1 | 5 ± 1 |  |
| CC=[OH+].Cl | 155 ± 1 | -10 ± 1 | loss of hydrogen chloride |
| C1C[OH+]1.Cl | 211 ± 1 | 78 ± 1 | loss of hydrogen chloride |
| C[Cl+]CO | 281 ± 1 | 52 ± 1 |  |

# CC(=O)[N+]#CCB(O)O

| product | barrier (kJ/mol) | reaction energy (kJ/mol) | kind |
|---|---|---|---|
| C=C=N/C(C)=[O+]\B(O)O | 118 ± 3 | -19 ± 3 | [1,5] shift of a group |
| C/C(CC#N)=[O+]/B(O)O | 257 ± 3 | -43 ± 3 |  |
| C=C(O)[N+]#CCB(O)O | 335 ± 3 | 46 ± 3 | [1,3] hydrogen shift |

# F[C@@H]1N[C@H]1OCBr

| product | barrier (kJ/mol) | reaction energy (kJ/mol) | kind |
|---|---|---|---|
| N/C(F)=C/OCBr | 283 ± 2 | -44 ± 2 |  |

# C[C@@H]1CCNO[C@@H]1N

| product | barrier (kJ/mol) | reaction energy (kJ/mol) | kind |
|---|---|---|---|
| CC1CC[NH+]([O-])C1N | 237 ± 9 | 61 ± 2 | [1,2] shift of a group |
| C/C(=C/N)CC[NH2+][O-] | 252 ± 2 | 97 ± 2 |  |
| C[C@@H]1C[C@H](N)O[C@@H]1N | 298 ± 2 | -157 ± 2 |  |
| C/C(=C/N)CCNO | 305 ± 3 | 47 ± 2 |  |
| C[C@@H]1C[C@@H](N)O[C@@H]1N | 336 ± 2 | -148 ± 2 |  |

# CC[C@@H](C=O)OC[C@H](C)OC

| product | barrier (kJ/mol) | reaction energy (kJ/mol) | kind |
|---|---|---|---|
| C=C(C)OC.CCC(O)C=O | 312 ± 2 | 25 ± 2 |  |
| C/C=C/OCC(C)OC.C=O | 324 ± 2 | 116 ± 2 | loss of formaldehyde |
| CC[C@H](O)C(=O)C[C@H](C)OC | 418 ± 9 | -79 ± 2 |  |
| CO[C@@H](C)COC[C@@H](C)C=O | 438 ± 2 | 2 ± 2 |  |

# CCC(=O)OC(C)C

| product | barrier (kJ/mol) | reaction energy (kJ/mol) | kind |
|---|---|---|---|
| C=CC.CCC(=O)O | 216 ± 1 | 79 ± 1 | loss of propene |
| C/C=C(/O)OC(C)C | 312 ± 1 | 118 ± 1 | [1,3] hydrogen shift |
| CC(C)O.CC=C=O | 325 ± 1 | 178 ± 1 |  |
| C/C=C(\O)OC(C)C | 327 ± 1 | 112 ± 1 | [1,3] hydrogen shift |
| CC(C)OC1(O)CC1 | 380 ± 1 | 166 ± 1 |  |
| CC=O.CCC(C)=O | 390 ± 1 | 111 ± 1 | loss of acetaldehyde |

# C#CO/C(S)=C(/C)N

| product | barrier (kJ/mol) | reaction energy (kJ/mol) | kind |
|---|---|---|---|
| C=C=O.CC(N)=C=S | 122 ± 2 | -45 ± 2 | loss of ketene |

# CCO[C@@]1([SiH3])C[C@H]1[SiH3]

| product | barrier (kJ/mol) | reaction energy (kJ/mol) | kind |
|---|---|---|---|
| CCOC(=[SiH2])C(C)[SiH3] | 242 ± 3 | 43 ± 2 |  |
| CCO/C([SiH3])=C(/C)[SiH3] | 282 ± 9 | -33 ± 2 |  |
| CCO.[SiH2]=C1CC1[SiH3] | 289 ± 2 | 162 ± 2 | loss of ethanol |
| CCO.[SiH3]C1=CC1[SiH3] | 333 ± 2 | 158 ± 2 | loss of ethanol |

# C[C@@H](C=O)[C@@]1(C)OCS1

| product | barrier (kJ/mol) | reaction energy (kJ/mol) | kind |
|---|---|---|---|
| C=O.CC(=S)C(C)C=O | 182 ± 3 | 46 ± 3 | retro-[2+2] cycloaddition |

# O=C/C(=C\CP)N(O)C=C=S

| product | barrier (kJ/mol) | reaction energy (kJ/mol) | kind |
|---|---|---|---|
| O=C[C@]12[C@H](C(=S)[C@@H]1CP)N2O | 92 ± 3 | 16 ± 3 |  |
| O/C=C(\C=C/P)N(O)C=C=S | 135 ± 3 | 24 ± 3 | [1,5] hydrogen shift |
| O=CC(=C\CP)/N=C\C#[S+].[OH-] | 164 ± 9 | 145 ± 9 | dissociation |
| C=C/C(=C\OP)N(O)C=C=S | 169 ± 3 | 25 ± 3 | [1,5] shift of a group |